Calculated reactions, lowest barriers found (gas phase, no zero-point energy; reactants and products apart; from a machine-learned potential)

Reactions of CSN1NS1.FC#CC1CO1
- CS/N=N/S/C(=C/F)C1CO1: ΔE -82.0 ± 0.8 kcal/mol   barrier 20.4 ± 0.8 kcal/mol


Reactions of COC(=S)C1=C(F)N2C=C1O2
- COC(=S)C1=C(F)N=CC1=O: ΔE -161.1 ± 2.2 kcal/mol   barrier 2.2 ± 2.1 kcal/mol


Reactions of CC1CSC(C#N)=C=C1S
- CC1CSC(C#N)=CC1=S: ΔE -39.0 ± 0.7 kcal/mol   barrier 25.9 ± 0.7 kcal/mol
- CC1C[SH+]C(C#N)=C=C1[S-]: ΔE 32.6 ± 0.7 kcal/mol   barrier 33.5 ± 0.8 kcal/mol
- C=CC.N#CC(=S)C#CS: ΔE 30.9 ± 0.7 kcal/mol   barrier 47.6 ± 0.7 kcal/mol
- C[C@@H](C=S)[C@H](S)C#CC#N: ΔE 5.5 ± 0.7 kcal/mol   barrier 53.9 ± 0.7 kcal/mol


Reactions of FC/C=C/CBr
- C=CC(Br)CF: ΔE -0.1 ± 0.4 kcal/mol   barrier 47.2 ± 2.1 kcal/mol
- Br.C=C/C=C/F: ΔE 16.9 ± 0.5 kcal/mol   barrier 55.1 ± 0.5 kcal/mol
- FC[C@@H]1C[C@H]1Br: ΔE 7.7 ± 0.4 kcal/mol   barrier 60.0 ± 2.1 kcal/mol
- C=CC(F)CBr: ΔE -0.6 ± 0.4 kcal/mol   barrier 63.4 ± 0.5 kcal/mol
- C=C=CCBr.F: ΔE 22.8 ± 0.4 kcal/mol   barrier 75.9 ± 0.5 kcal/mol
- C=C/C=C\Br.F: ΔE 9.6 ± 0.4 kcal/mol   barrier 76.4 ± 0.4 kcal/mol
- C=C/C=C/Br.F: ΔE 9.9 ± 0.4 kcal/mol   barrier 76.5 ± 0.4 kcal/mol